Computed reactant, transition state and product (electronic energies, gas phase; ±9 kJ/mol)

CNO/C(C)=C(/S)C(C)C → C[N-]OC(C)C(=[SH+])C(C)C ([1,3] hydrogen shift)

Start (Å)
C 2.40 -0.69 -1.56
N 2.36 -1.18 -0.19
O 0.97 -1.32 0.16
C 0.58 -0.30 1.01
C 1.35 -0.20 2.29
C -0.51 0.40 0.67
S -1.23 1.55 1.83
C -1.23 0.26 -0.65
C -1.43 1.62 -1.31
C -2.56 -0.47 -0.49
H 3.44 -0.69 -1.89
H 1.80 -1.29 -2.25
H 2.04 0.34 -1.58
H 2.67 -2.15 -0.19
H 1.03 -0.98 2.99
H 1.20 0.77 2.75
H 2.41 -0.35 2.08
H -1.44 0.68 2.83
H -0.58 -0.34 -1.29
H -0.49 2.14 -1.45
H -2.08 2.25 -0.70
H -1.90 1.50 -2.29
H -2.41 -1.46 -0.06
H -3.22 0.10 0.17
H -3.05 -0.57 -1.45

Saddle point (Å), 271 kJ/mol above the start
C 2.80 -1.63 -1.15
N 1.73 -0.66 -1.05
O 0.58 -1.38 -0.47
C 0.46 -0.55 0.66
C 0.87 -1.28 1.92
C -0.68 0.31 0.63
S -1.17 1.27 2.00
C -1.31 0.72 -0.68
C -0.78 2.08 -1.15
C -2.83 0.72 -0.62
H 3.67 -1.11 -1.54
H 3.04 -2.10 -0.19
H 2.50 -2.41 -1.85
H 1.44 0.11 0.31
H 0.10 -1.99 2.21
H 1.06 -0.60 2.74
H 1.79 -1.82 1.72
H -0.61 0.52 2.96
H -0.99 -0.03 -1.41
H 0.31 2.06 -1.24
H -1.05 2.87 -0.44
H -1.21 2.33 -2.12
H -3.21 -0.24 -0.28
H -3.20 1.49 0.06
H -3.24 0.93 -1.61

Product (Å), 170 kJ/mol from the start
C 1.00 -2.42 -1.79
N 1.41 -1.25 -1.03
O 0.91 -1.44 0.21
C 0.90 -0.20 0.98
C 1.31 -0.56 2.39
C -0.45 0.37 0.77
S -1.80 0.05 1.81
C -0.72 0.88 -0.61
C -0.08 2.25 -0.82
C -2.20 0.93 -0.99
H 1.34 -2.29 -2.81
H 1.44 -3.33 -1.37
H -0.09 -2.54 -1.77
H 1.66 0.44 0.52
H 0.67 -1.36 2.78
H 1.23 0.30 3.04
H 2.33 -0.92 2.40
H -1.11 -0.10 2.95
H -0.20 0.18 -1.29
H 0.99 2.24 -0.59
H -0.56 3.00 -0.19
H -0.18 2.56 -1.86
H -2.66 -0.06 -0.91
H -2.74 1.62 -0.36
H -2.30 1.26 -2.02

Changing bonds at start, saddle and product (Å; atoms numbered as listed): N2-H14 1.01, 1.58, 2.31; C4-H14 3.03, 1.23, 1.09